Reactions found by calculation (electronic energies, gas phase; products apart; machine-learned potential, ±0.019 eV)

F[CH:1]1[CH2:2][C:3](=S)[O:4]1>>F[CH:1]=[CH2:2].S=[C:3]=[O:4]
broken C1–O4, C2–C3
activation energy 1.88 eV, ΔE -0.54 eV

F[CH:1]1[CH2:2][C:3](=S)[O:4]1>>F[CH:1]=[O:4].S=[C:3]=[CH2:2]
broken C1–C2, C3–O4
activation energy 2.24 eV, ΔE 0.58 eV

S=C1O[CH:2]([F:1])[CH2:3]1>>S=C1O[CH:2]=[CH:3]1.[FH:1]
broken F1–C2, C3–H4; formed F1–H4
activation energy 2.92 eV, ΔE 1.42 eV

FC1OC(=[S:2])[CH2:1]1>>FC1OC([SH:2])=[CH:1]1
broken C1–H3; formed S2–H3
activation energy 3.18 eV, ΔE 0.97 eV